Computed reactions, easiest found (gas phase, electronic energies; closed-shell steps only; from a machine-learned potential, ±3 kJ/mol)

reaction, barrier, reaction energy (kJ/mol)
CC=C=C(C)CSNO -> C/C=C/C1(C)CSNO1 | 216 | -79
CC=C=C(C)CSNO -> C/C=C1\ONSCC1C | 281 | -88